Calculated reactions, lowest barriers found (gas phase, no zero-point energy; products apart; closed-shell steps only; machine-learned potential)

{"reactant": "C[C@@](S)(Cl)[C@@H](O)S", "reactions_kj_mol": [{"product": "CC(S)(Cl)C=S.O", "reaction_energy": 59, "barrier": 178, "error": 2, "type": "loss of water"}, {"product": "CC(=S)C(O)S.Cl", "reaction_energy": 49, "barrier": 189, "error": 2, "type": "loss of hydrogen chloride"}, {"product": "CC(S)(Cl)C=O.S", "reaction_energy": 53, "barrier": 204, "error": 2, "type": "loss of hydrogen sulfide"}, {"product": "C=C(Cl)C(O)S.S", "reaction_energy": 94, "barrier": 275, "error": 2, "type": "loss of hydrogen sulfide"}]}

{"reactant": "F[C@@]1(O[C@H]2CO2)NOCPO1", "reactions_kj_mol": [{"product": "C1ON=C(OC2CO2)OP1.F", "reaction_energy": 49, "barrier": 151, "error": 3, "type": "loss of hydrogen fluoride"}, {"product": "O=CCOC1(F)NOCPO1", "reaction_energy": -76, "barrier": 245, "error": 3}, {"product": "OPCO/N=C(/F)OC1CO1", "reaction_energy": 41, "barrier": 248, "error": 3}, {"product": "[O-][NH+]1CPOC1(F)OC1CO1", "reaction_energy": 61, "barrier": 251, "error": 9, "type": "[1,2] shift of a group"}, {"product": "NOC=P.O=C(F)OC1CO1", "reaction_energy": 100, "barrier": 261, "error": 3}, {"product": "C=PO[C@@](F)(NO)O[C@H]1CO1", "reaction_energy": 17, "barrier": 266, "error": 3}]}

{"reactant": "CNN(C)C1CN1", "reactions_kj_mol": [{"product": "CNN(C)CC=N", "reaction_energy": -62, "barrier": 242, "error": 9}, {"product": "C1=NC1.CNNC", "reaction_energy": 131, "barrier": 251, "error": 2}, {"product": "C/N=C/N(C)NC", "reaction_energy": -92, "barrier": 272, "error": 2}, {"product": "C=NC1CN1.CN", "reaction_energy": -23, "barrier": 289, "error": 2, "type": "loss of methylamine"}, {"product": "C=N.CNC1CN1", "reaction_energy": -11, "barrier": 290, "error": 2}, {"product": "C=NCN(C)NC", "reaction_energy": -40, "barrier": 303, "error": 2}]}

{"reactant": "C=C(/C=C(\\O)N(O)CO)CC", "reactions_kj_mol": [{"product": "CC/C(C)=C/C(=O)N(O)CO", "reaction_energy": -92, "barrier": 91, "error": 3, "type": "[1,5] hydrogen shift"}, {"product": "C=C(CC)C/C(O)=N/O.C=O", "reaction_energy": 10, "barrier": 138, "error": 3, "type": "loss of formaldehyde"}]}